Reactions found by calculation (electronic energies, gas phase; products apart; ±3 kJ/mol)

reactant: CC(=[CH2:1])[C@@H:2](C)[C@H:3](CF)[OH:4]
product: CC([CH3:1])=[CH:2]C.FC[CH:3]=[O:4]
bonds: broken C2–C3, O4–H5; formed C1–H5
barrier: 185 kJ/mol
reaction energy: 72 kJ/mol

reactant: C=C(C)[C@@H](C)[C@@H:1](O)[CH2:2][F:3]
product: C=C(C)C(C)[C:1](O)=[CH2:2].[FH:3]
bonds: broken C1–H4, C2–F3; formed F3–H4
barrier: 271 kJ/mol
reaction energy: 34 kJ/mol

reactant: C[C@@H]([C@H](CF)[OH:3])[C:2](C)=[CH2:1]
product: C[C@H]1[C@H](CF)[O:3][C:2]1(C)[CH3:1]
bonds: broken O3–H4; formed C1–H4, C2–O3
barrier: 272 kJ/mol
reaction energy: 12 kJ/mol

reactant: CC(=[CH2:1])[C@@H:2](C)[C@@H:3](O)[CH2:4]F
product: CC([CH3:1])=[CH:2]C.O/[CH:3]=[CH:4]\F
bonds: broken C2–C3, C4–H5; formed C1–H5
barrier: 276 kJ/mol
reaction energy: 98 kJ/mol

reactant: C=C(C)[C@@H](C)[C@@H:1]([OH:2])[CH2:3]F
product: C=C(C)C(C)/[CH:1]=[CH:3]/F.[OH2:2]
bonds: broken C1–O2, C3–H4; formed O2–H4
barrier: 316 kJ/mol
reaction energy: 60 kJ/mol

reactant: C[C@@H]([C@H](CF)[OH:3])[C:2](C)=[CH2:1]
product: C[C@H]1[C@H](CF)[O:3][CH2:1][C@H:2]1C
bonds: broken O3–H4; formed C1–O3, C2–H4
barrier: 328 kJ/mol
reaction energy: -29 kJ/mol